Calculated reactions, lowest barriers found (electronic energies, gas phase; reactants and products apart)

Reactions of N[C@@H]1[C@@H]2O[C@]12C=S
* N/C=C(/C=O)C=S, Ea = 17.4 ± 0.5 kcal/mol   ΔE -72.2 ± 0.5 kcal/mol
* N/C=C/C(=O)C=S, Ea = 20.3 ± 0.5 kcal/mol   ΔE -60.8 ± 0.5 kcal/mol
* N/C=C1\O\C1=C\S, Ea = 41.5 ± 0.5 kcal/mol   ΔE -11.7 ± 0.5 kcal/mol

Reactions of CO[C@@H]1C[C@H]1N.S=CC1=CC1
* CO[C@@H]1C[C@H]1[NH2+][C@@H]1C/C1=C/[S-], Ea = 9.6 ± 0.8 kcal/mol   ΔE -13.5 ± 0.8 kcal/mol
* CO[C@@H]1C[C@H]1[NH2+][C@@H]1C/C1=C\[S-], Ea = 13.3 ± 0.8 kcal/mol   ΔE 5.4 ± 0.8 kcal/mol
* C/[O+]=C\[C@H](N)C[C@H]1C/C1=C/[S-], Ea = 34.1 ± 0.8 kcal/mol   ΔE -0.9 ± 2.2 kcal/mol

Reactions of C[C@@]1(Br)O[SiH2]O[C@@H]1N
* CC(=O)C(N)O[SiH2]Br, Ea = 33.6 ± 0.6 kcal/mol   ΔE 2.4 ± 0.6 kcal/mol
* Br.C=C1O[SiH2]OC1N, Ea = 36.6 ± 0.6 kcal/mol   ΔE 23.4 ± 0.6 kcal/mol
* CC(Br)(C=N)O[SiH2]O, Ea = 47.1 ± 0.6 kcal/mol   ΔE 3.6 ± 0.6 kcal/mol
* N[C@H]1O[SiH2]O[C@H]1CBr, Ea = 65.4 ± 0.6 kcal/mol   ΔE 7.3 ± 0.6 kcal/mol
* C=C(Br)C(N)O[SiH2]O, Ea = 73.6 ± 0.6 kcal/mol   ΔE 12.0 ± 0.6 kcal/mol

Reactions of C=N[C@@]1(OF)C[C@@H]1O
* C=NC(=O)CC=O.F, Ea = 1.5 ± 0.6 kcal/mol   ΔE -95.6 ± 0.6 kcal/mol
* C=NC(=O)/C=C\O.F, Ea = 2.4 ± 0.6 kcal/mol   ΔE -99.1 ± 0.6 kcal/mol

Reactions of C=C/C=C1\CO1.O=C1SC1(O)Cl
* C=C[C@@H]1S[C@](O)(Cl)C(=O)[C@]12CO2, Ea = 19.7 ± 0.8 kcal/mol   ΔE -51.6 ± 0.8 kcal/mol

Reactions of C[C@@H]1[C@H]2SCN12
* C=NC(C)C=S, Ea = 25.1 ± 2.0 kcal/mol   ΔE -15.2 ± 0.4 kcal/mol
* C=CC1NCS1, Ea = 65.8 ± 0.4 kcal/mol   ΔE -8.8 ± 0.4 kcal/mol